Calculated reactions, lowest barriers found (gas phase, no zero-point energy; products apart; closed-shell steps only; machine-learned potential, ±0.5 kcal/mol)

Reactant: CS/C=C1\C=CCCC1
Product: CS[C]C1C=CCCC1
Barrier: 65.7 kcal/mol
Reaction energy: 48.8 kcal/mol

Reactant: CS/C=C1\C=CCCC1
Product: CS[C@H]1C2=C[C@@H]1CCC2
Barrier: 83.9 kcal/mol
Reaction energy: 59.2 kcal/mol

Reactant: CS/C=C1\C=CCCC1
Product: C=CC/C(C=C)=C\SC
Barrier: 96.4 kcal/mol
Reaction energy: 22.8 kcal/mol

---

Reactant: C/N=C(\[SiH3])CCF
Product: C=C.F[SiH3].[C-]#[N+]C
Barrier: 55.6 kcal/mol
Reaction energy: 0.3 kcal/mol

Reactant: C/N=C(\[SiH3])CCF
Product: C=C/C([SiH3])=N/C.F
Barrier: 61.5 kcal/mol
Reaction energy: 12.3 kcal/mol

Reactant: C/N=C(\[SiH3])CCF
Product: CN/C([SiH3])=C/CF
Barrier: 62.2 kcal/mol
Reaction energy: 0.3 kcal/mol

Reactant: C/N=C(\[SiH3])CCF
Product: CN[C@]1([SiH3])C[C@H]1F
Barrier: 62.3 kcal/mol
Reaction energy: 12.9 kcal/mol

Reactant: C/N=C(\[SiH3])CCF
Product: [CH2-][N+]#CCCF.[SiH4]
Barrier: 63.5 kcal/mol
Reaction energy: 54.5 kcal/mol